Calculated reactions, lowest barriers found (gas phase, electronic energies; products apart; closed-shell steps only; from a machine-learned potential)

# C/N=C/CSC
1. C=CNC.C=S; energy change 30.4 ± 0.4 kcal/mol, activation energy 41.8 ± 0.4 kcal/mol
2. CN/C=C/SC; energy change 3.1 ± 0.4 kcal/mol, activation energy 66.1 ± 0.4 kcal/mol  ([1,3] hydrogen shift)
3. CNC1CSC1; energy change 4.8 ± 0.4 kcal/mol, activation energy 94.9 ± 0.4 kcal/mol

# C/N=C(\Cc1ccco1)NC(C)=O
1. C/N=C1\CC2(CC=CO2)OC(C)=N1; energy change 13.7 ± 0.9 kcal/mol, activation energy 66.0 ± 0.9 kcal/mol
2. C.C/N=C(\Cc1ccco1)N=C=O; energy change 16.1 ± 0.9 kcal/mol, activation energy 88.1 ± 0.9 kcal/mol  (loss of methane)
3. CN=C=NC(C)=O.Cc1ccco1; energy change 24.5 ± 0.9 kcal/mol, activation energy 92.4 ± 0.9 kcal/mol